Calculated reactions, lowest barriers found (gas phase, no zero-point energy; products apart; closed-shell steps only)

reactant: CN(C)[C@H]1CC[C@H](B(O)O)CC1
product: C=C(CCC(C)N(C)C)B(O)O
barrier: 4.70 ± 0.04 eV
reaction energy: 0.77 ± 0.04 eV


reactant: CS(=O)(=O)[C@H]1CC[C@H]([SiH3])CC1
product: C=S(=O)(O)C1CCC([SiH3])CC1
barrier: 2.85 ± 0.03 eV
reaction energy: 2.05 ± 0.03 eV

reactant: CS(=O)(=O)[C@H]1CC[C@H]([SiH3])CC1
product: CS(=O)(O)=C1CCC([SiH3])CC1
barrier: 3.09 ± 0.03 eV
reaction energy: 2.22 ± 0.03 eV

reactant: CS(=O)(=O)[C@H]1CC[C@H]([SiH3])CC1
product: CS1(=O)(O)C2CCC([SiH3])C1C2
barrier: 4.05 ± 0.03 eV
reaction energy: 2.73 ± 0.04 eV

reactant: CS(=O)(=O)[C@H]1CC[C@H]([SiH3])CC1
product: C=CC([SiH3])CCC=S(C)(=O)O
barrier: 4.23 ± 0.04 eV
reaction energy: 3.05 ± 0.03 eV


reactant: CC#C[C@H]1CC[C@@H](SC)CC1
product: CC#CC1CC=CCC1.CS
barrier: 3.24 ± 0.03 eV
reaction energy: 1.01 ± 0.03 eV


reactant: C=CC[C@H]1CC[C@@H](c2cccs2)CC1
product: C1=CCC(c2cccs2)CC1.C=CC
barrier: 2.81 ± 0.04 eV
reaction energy: 0.95 ± 0.04 eV


reactant: C#CC[C@H]1CC[C@H](CC(C)=O)CC1
product: C#CC[C@H]1CC[C@H](/C=C(\C)O)CC1
barrier: 3.26 ± 0.02 eV
reaction energy: 0.50 ± 0.02 eV


reactant: OCC[C@H]1CC[C@H](Cl)CC1
product: Cl.OCCC1CC=CCC1
barrier: 2.56 ± 0.03 eV
reaction energy: 0.89 ± 0.03 eV

reactant: OCC[C@H]1CC[C@H](Cl)CC1
product: C=C[C@H]1CC[C@H](Cl)CC1.O
barrier: 3.18 ± 0.03 eV
reaction energy: 0.50 ± 0.03 eV

reactant: OCC[C@H]1CC[C@H](Cl)CC1
product: C=O.C[C@H]1CC[C@H](Cl)CC1
barrier: 4.01 ± 0.03 eV
reaction energy: 0.76 ± 0.03 eV

reactant: OCC[C@H]1CC[C@H](Cl)CC1
product: CCC(Cl)CC/C=C/CO
barrier: 5.10 ± 0.03 eV
reaction energy: 0.89 ± 0.03 eV


reactant: CP(C)[C@H]1CC[C@@H]([SiH3])CC1
product: C=CC(CCC[SiH3])P(C)C
barrier: 4.06 ± 0.09 eV
reaction energy: 0.88 ± 0.03 eV


reactant: CN(C)[C@H]1CC[C@@H](Br)CC1
product: BrC1CC=CCC1.CNC
barrier: 3.04 ± 0.03 eV
reaction energy: 0.83 ± 0.03 eV